Partners for CC#CC1=CCC1: lowest computed barriers found (gas phase, electronic energies; relative to separate molecules; from a machine-learned potential, ±0.6 kcal/mol)

| partner | products | barrier (kcal/mol) | reaction energy (kcal/mol) |
|---|---|---|---|
| isoprene | C=C(C)[C@H]1CC(C)=C=C2CC[C@H]21 | 26.4 | -8.7 |
| pyrrole | CC#C[C@]1([C@H]2CC=CN2)C=CC1 | 44.2 | 3.2 |
| 1-methoxybutadiene | C=C[C@H]1[C@H]2CCC2=C=C(C)[C@@H]1OC | 38.3 | -11.4 |
| hydroxylamine | C/C(=[C-]/C1=CCC1)[NH2+]O | 34.4 | 32.6 |
| 2-methoxybutadiene | C=C[C@]1(OC)CC(C)=C=C2CC[C@H]21 | 28.0 | -10.4 |
| furan | CC1=C(C2=CCC2)[C@H]2C=C[C@@H]1O2 | 28.6 | -14.2 |
| cyclopentadiene | CC#C[C@]12CC[C@H]1[C@@H]1C=C[C@H]2C1 | 18.8 | -30.5 |
| hydrogen chloride | CC=C=C1CCC1Cl | 32.9 | -16.3 |
| pyridine | CC#C[C@]12CC[C@H]1[C@H]1C=C[C@@H]2C=N1 | 28.1 | -7.2 |
| ozone | CC#C[C@]12CC[C@H]1OOO2 | 2.2 | -60.7 |